Computed reactions, easiest found (gas phase, electronic energies; products apart; closed-shell steps only; machine-learned potential, ±2 kJ/mol)

{"reactant": "C[C@@H]1CC[C@@H](Cl)N1S", "reactions_kj_mol": [{"product": "C[C@@H]1C[C@@H](Cl)CN1S", "barrier": 279, "reaction_energy": 25}, {"product": "C=CCCC(Cl)NS", "barrier": 334, "reaction_energy": 73}, {"product": "CC1=NC(Cl)CC1.S", "barrier": 341, "reaction_energy": 17, "type": "loss of hydrogen sulfide"}, {"product": "CC1CC[C-](Cl)[NH+]1S", "barrier": 354, "reaction_energy": 273, "type": "[1,2] hydrogen shift"}]}